Calculated reactions, lowest barriers found (gas phase, electronic energies; relative to separate molecules; products apart, ions in contact; closed-shell steps only; machine-learned potential)

reaction, barrier, reaction energy (kcal/mol)
CC(C)=[O+]C(F)(F)F -> C[C+](C)F.O=C(F)F | 37.7 ± 0.6 | 7.6 ± 0.6
CC(C)=[O+]C(F)(F)F -> CC/C=[O+]\C(F)(F)F | 50.8 ± 0.6 | 14.7 ± 0.6
CC(C)=[O+]C(F)(F)F -> C=C(C)[OH+]C(F)(F)F | 67.5 ± 0.6 | 28.3 ± 0.6
CCC(=O)C(=O)C(=O)Cl -> CCC(=O)C(=O)Cl.[C-]#[O+] | 24.0 ± 0.6 | -3.2 ± 0.6
CCC(=O)C(=O)C(=O)Cl -> C/C=C1\OC(O)(Cl)C1=O | 64.6 ± 0.6 | 20.6 ± 0.6
CCC(=O)C(=O)C(=O)Cl -> CC=C=O.O=C=C(O)Cl | 72.1 ± 0.7 | 55.5 ± 0.6
CCC(=O)C(=O)C(=O)Cl -> C/C=C(\O)C(=O)C(=O)Cl | 75.8 ± 0.6 | -0.8 ± 0.6
CCC(=O)C(=O)C(=O)Cl -> O=C1CCC(O)(Cl)C1=O | 87.8 ± 0.6 | -6.0 ± 0.6
C=C(O)CC=S.FC1CC=C1Cl -> C=C(O)/C=C/S[C@@H]1C[C@H](F)[C@H]1Cl | 19.8 ± 0.8 | -31.9 ± 0.8
C=C(O)CC=S.FC1CC=C1Cl -> C=C(O)C[C@@H](S)[C@H]1CC(F)=C1Cl | 21.2 ± 0.8 | -25.3 ± 0.8
C=C(O)CC=S.FC1CC=C1Cl -> O=C(CC=S)C[C@@H]1C[C@H](F)[C@H]1Cl | 23.1 ± 0.8 | -40.8 ± 0.8
C=C(O)CC=S.FC1CC=C1Cl -> O=C(CC=S)C[C@@]1(Cl)CC[C@@H]1F | 29.5 ± 0.8 | -39.0 ± 0.8
C=C(O)CC=S.FC1CC=C1Cl -> O[C@@H](CC=S)C[C@]1(Cl)C=C[C@@H]1F | 33.3 ± 0.9 | -22.4 ± 0.8
C=C(O)CC=S.FC1CC=C1Cl -> C=C(CC=S)O[C@@H]1C[C@H](F)[C@H]1Cl | 55.3 ± 0.8 | -21.9 ± 0.8
CO[C@@](C)(Cl)[C@@H](O)F -> C=C(OC)C(O)F.Cl | 42.1 ± 0.6 | 19.8 ± 0.6
CO[C@@](C)(Cl)[C@@H](O)F -> COC(C)(Cl)C=O.F | 49.1 ± 0.6 | 13.1 ± 0.6
CO[C@@](C)(Cl)[C@@H](O)F -> CO[C@](C)(F)[C@H](O)Cl | 51.6 ± 0.6 | 2.1 ± 0.6
CO[C@@](C)(Cl)[C@@H](O)F -> C[C]OC.Cl.O=CF | 62.0 ± 0.6 | 78.3 ± 0.6
CO[C@@](C)(Cl)[C@@H](O)F -> CC(=O)C(O)F.CCl | 72.3 ± 0.6 | 5.1 ± 0.6
CO[C@@](C)(Cl)[C@@H](O)F -> CO[C@@H](CCl)[C@@H](O)F | 76.4 ± 0.6 | 7.7 ± 0.6
C=C(O)BCC.O=C(F)PCF -> C=C(O)B(CC)OC(F)PCF | 13.0 ± 0.8 | -37.7 ± 0.8
C=C(O)BCC.O=C(F)PCF -> CCBC(=O)CC(O)(F)PCF | 24.5 ± 0.8 | -8.3 ± 0.8
C=C(O)BCC.O=C(F)PCF -> C=C(BCC)OC(=O)PCF.F | 32.8 ± 0.8 | -3.8 ± 0.8
C=C(O)BCC.O=C(F)PCF -> C=C(BCC)OC(O)(F)PCF | 42.9 ± 0.8 | 0.6 ± 0.8
C=C1OCC/C(=C/Cl)C1=O -> C=C/C(=C/Cl)C(=O)C(C)=O | 65.8 ± 0.7 | -1.2 ± 0.7
C=C1OCC/C(=C/Cl)C1=O -> C=C/C(=C/Cl)C(=O)C(=C)O | 74.7 ± 0.7 | 8.2 ± 0.7
C=C1OCC/C(=C/Cl)C1=O -> C=C=C(O)/C(=C\Cl)CC=O | 82.2 ± 0.7 | 26.0 ± 0.7
C#C[C@@H](N)C[C@@H](C)CO -> C#C.CC(CO)CC=N | 73.0 ± 0.6 | 21.3 ± 0.6
C#C[C@@H](N)C[C@@H](C)CO -> C#C.CC(/C=C/N)CO | 78.3 ± 0.6 | 22.8 ± 0.6
C#C[C@@H](N)C[C@@H](C)CO -> C#CC(N)CCC.C=O | 91.9 ± 0.6 | 19.0 ± 0.6
C#C[C@@H](N)C[C@@H](C)CO -> C=C1N[C@H]1C[C@@H](C)CO | 92.4 ± 2.2 | 4.5 ± 0.6
C#C[C@@H](N)C[C@@H](C)CO -> C[C@@H](CO)[C@@H]1C/C1=C/N | 96.0 ± 0.7 | -1.5 ± 0.6
CC/C(=C/C=N)OC -> C/C=C(\C=C/N)OC | 54.5 ± 0.6 | -2.0 ± 0.6
CC/C(=C/C=N)OC -> CCC(=O)/C=C\NC | 55.8 ± 0.6 | -24.5 ± 0.6
CC/C(=C/C=N)OC -> CCC(=C=CN)OC | 65.2 ± 0.6 | 14.8 ± 0.6
CC/C(=C/C=N)OC -> C/C=C(\C=C/[NH-])[OH+]C | 76.8 ± 0.6 | 66.6 ± 0.6
CC/C(=C/C=N)OC -> C/C=C(\C=C\N)OC | 80.3 ± 0.6 | -0.9 ± 0.6